Easiest reactions found, calculated (gas phase, no zero-point energy; reactants and products apart; machine-learned potential)

reaction, barrier, reaction energy (kcal/mol)
Br.O=CF>>OC(F)Br,30 ± 1,-2 ± 1
Br.O=CF>>F.O=CBr,32 ± 1,3 ± 1
Br.O=CF>>O=C(F)Br.[H][H],76 ± 1,17 ± 1
C=NN(C)/C(=C\C)OC(C)N>>C#N.CC/C(=N/C)OC(C)N,34 ± 1,-20 ± 1
C=NN(C)/C(=C\C)OC(C)N>>C=CO/C(=C/C)N(C)N=C.N,77 ± 1,23 ± 1
C=NN(C)/C(=C\C)OC(C)N>>C=NN(C)/C=C\C.CC(N)=O,83 ± 1,-7 ± 1
C=NN(C)/C(=C\C)OC(C)N>>C=N/N=C(\OC(C)N)C(C)C,92 ± 1,-19 ± 1
CC1BCC=CC1=S>>CC1=C(S)C=CCB1,52 ± 1,-7 ± 1
CC1BCC=CC1=S>>SC1=CCBCC=C1,64 ± 2,3 ± 1
CC1BCC=CC1=S>>C=CBCCC=C=S,74 ± 1,30 ± 1
O=C[N+](=O)[O-].[SiH4]>>O=[N+]([O-])CO[SiH3],34 ± 1,-48 ± 1
O=C[N+](=O)[O-].[SiH4]>>[O-]/[N+](=C/O)O[SiH3],49 ± 1,-35 ± 1